Isomers, calculated energies in kcal/mol (gas phase, electronic energies; best shapes found; machine-learned potential)

C=C1CC=C1C(C)Cl < C#C/C(=C\C)C(C)Cl < C=C=C(C=C)C(C)Cl < C=CC1(C=C)CC1Cl
0, 3 ± 1, 4 ± 1, 6 ± 1

CC(C)=C=C(N)Br < CC1(C)N/C1=C/Br < CC(C)(N)C#CBr
0, 8 ± 1, 9 ± 1

FCO[C@H]1CO[C@@H]2C=N[C@H]1C2 < N=CC1CC=C(OCF)CO1 < C=CC1(OCF)COC=CN1 < N=C/C=C/C=C(\CO)OCF < N[C@@H]1[C@H]2C[C@@H]1C(OCF)=CO2
0, 6 ± 1, 11 ± 1, 14 ± 1, 18 ± 1

C[Si@H](Cl)[C@@]1(C)CCN=C1O < CC1(C)CCN=C(O)[SiH]1Cl < C[Si@H]1C(=O)NCC[C@]1(C)Cl < C[Si@H]1C(O)=NCC[C@]1(C)Cl < C[SiH2]C(C)(Cl)CCN=C=O
0, 10 ± 1, 27 ± 1, 35 ± 1, 41 ± 1

O=C=C=C=C1C=NC1 < C=NC=C=C=C=C=O < O=C=C=CC1=CN=C1 < C#[N+]CC#CC#C[O-]
0, 3 ± 1, 23 ± 1, 51 ± 2

C[C@H]1C/C(=C\O)[C@](C)(CN)O1 < C/C(CN)=C(\C=O)CC(C)O < C[C@H](O)C/C(=C/O)[C@@]1(C)CN1
0, 3 ± 1, 20 ± 1